Loss of water, calculated (gas phase, no zero-point energy; products apart; closed-shell steps only; machine-learned potential)

barrier, reaction energy in kcal/mol
- N/C=C(/Cl)[C@@H](NO)[C@H](N)O → N=C(/C(Cl)=C\N)C(N)O.O: 61.9 ± 0.7, -34.2 ± 0.7
- CC(N)NCC(O)O → CC(N)NCC=O.O: 45.4 ± 0.6, 13.6 ± 0.6
- CC1(N)CC=C1SO → CC(=N)CC=C=S.O: 38.2 ± 0.6, -6.7 ± 0.6
- C[C@@](Cl)(CN)[C@@H]1C[C@H]1O → CC(Cl)(CN)C1C=C1.O: 82.8 ± 0.6, 36.5 ± 0.6
- CCP(=O)(O)O → CCP(=O)=O.O: 48.3 ± 0.4, 45.0 ± 0.4
- C=C(O)CP → C=C=CP.O: 80.2 ± 0.3, 28.7 ± 0.4
- CC[C@@H](O)[C@@H](F)CS → CC/C=C(\F)CS.O: 76.0 ± 0.6, 13.0 ± 0.6
- CCC(O)(/N=C/N)NC → CCC(=N/C)/N=C/N.O: 41.2 ± 0.6, 10.7 ± 0.6
- ON1COC(O)(Br)S1 → O.OC1(Br)OC=NS1: 50.3 ± 2.1, -32.3 ± 0.6
- CC(C)[C@@H](O)[C@H](C)CN → C/C(=C/C(C)C)CN.O: 78.3 ± 0.6, 15.5 ± 0.6
- CC(C)(O)C(F)CP → C=C(C)C(F)CP.O: 72.8 ± 0.6, 17.3 ± 0.6
- N[C@@H]1C=C1[C@@](N)(O)S → NC(=S)C1=CC1N.O: 34.7 ± 0.6, -5.1 ± 0.6
- C=CC(=C)C(O)(P)CC → C=CC(=C)C(=P)CC.O: 53.6 ± 0.6, 6.7 ± 0.6
- C=C(O)CP → C#CCP.O: 85.1 ± 0.3, 30.6 ± 0.4
- CC1(O)C/C1=C/N → CC1=C(C=N)C1.O: 49.2 ± 0.5, 20.1 ± 0.5
- C=C(C(=C)C(C)(O)S)C(=O)S → C=C(C(=C)C(C)=S)C(=O)S.O: 41.4 ± 0.8, 7.1 ± 0.8
- C=CC1(O)[C@@H](C)[C@@H]1C → C=CC1=C(C)C1C.O: 82.5 ± 0.4, 30.2 ± 0.3
- CNOC(=S)C(/C=C/F)CO → C=C(/C=C/F)C(=S)ONC.O: 52.7 ± 0.8, 9.7 ± 0.8
- CNC(O)(CBr)N(C)O → C=NC(O)(CBr)NC.O: 67.7 ± 0.6, -21.9 ± 0.6
- CP(=O)(O)O → C=[P+]([O-])O.O: 77.3 ± 0.4, 69.1 ± 0.3
- CNC(O)CN(N)SN → C/N=C/CN(N)SN.O: 60.3 ± 0.6, 11.4 ± 0.6
- OC1CCN1COC(=S)Cl → O.S=C(Cl)OCN1C=CC1: 71.6 ± 0.7, 30.0 ± 0.7
- C=CC(O)C#COC(=C)CN → C=C=CC#COC(=C)CN.O: 79.0 ± 0.8, 18.3 ± 0.8
- CP(=O)(O)O → CP(=O)=O.O: 48.7 ± 0.4, 44.5 ± 0.4
- C=C(C=O)C(O)NC → C=C(C=O)/C=N/C.O: 55.5 ± 0.6, 9.8 ± 0.6